Loss of hydrogen chloride, calculated (gas phase, electronic energies; closed-shell steps only; ±0.7 kcal/mol)

(barrier; kcal/mol)
CCC[C@@H](N)[C@@](C)(O)Cl>>CCCC(N)C(C)=O.Cl  37.7
C/C(=C/CCl)C(C)N>>C=CC(=C)C(C)N.Cl  53.1
CO[C@@](N)(Cl)CO[C@@H](O)[SiH3]>>COC(=N)COC(O)[SiH3].Cl  17.4
CC1(C)CCC1(Cl)Cl>>CC1(C)CC=C1Cl.Cl  55.7
C[C@@H]1NS[C@@]2(NC[C@H]2Cl)S1>>C[C@@H]1NS[C@]2(C=CN2)S1.Cl  72.5
C[C@@H]1NOCC[C@@]1(N)Cl>>CC1NOCC=C1N.Cl  35.8
CC1=CNC[C@@H](F)[C@]1(C)Cl>>C=C1C(C)=CNCC1F.Cl  29.6
CCO[C@@H](C)[C@](C)(Cl)NC>>C=C(NC)C(C)OCC.Cl  25.5
CC[C@@H](C)[C@@](C)(P)Cl>>CCC(C)C(C)=P.Cl  46.3
CCO[C@@H](C)[C@](C)(Cl)NC>>CCO/C(C)=C(/C)NC.Cl  22.1